Calculated start, saddle point and product (electronic energies, gas phase; from a machine-learned potential, ±3 kJ/mol)

C=C=NC(/C(F)=C/C)=C(/C)Br → C=C=N/C(C(=C)Br)=C(\F)CC ([1,5] hydrogen shift)

20
reactant, positions in Å
C -2.1 -1.5 3.0
C -1.2 -0.9 2.5
N -0.2 -0.2 2.0
C -0.2 0.3 0.7
C 0.6 -0.6 -0.2
F 0.2 -1.8 -0.3
C 1.6 -0.2 -1.0
C 2.4 -1.1 -1.9
C -0.8 1.4 0.3
C -0.8 2.0 -1.0
Br -1.7 2.4 1.6
H -2.9 -1.0 3.5
H -2.2 -2.6 3.0
H 1.9 0.8 -0.9
H 3.4 -1.2 -1.5
H 2.4 -0.7 -2.9
H 2.0 -2.1 -1.9
H -0.4 1.4 -1.8
H -0.2 3.0 -1.0
H -1.8 2.3 -1.3

20
transition state, 176 kJ/mol above the reactant
C -2.0 -1.5 3.2
C -1.0 -0.8 2.6
N -0.0 -0.2 2.2
C 0.1 0.3 0.9
C 0.9 -0.4 0.0
F 1.1 -1.7 0.3
C 1.2 0.0 -1.3
C 1.5 -1.0 -2.3
C -0.6 1.4 0.5
C -0.4 2.1 -0.8
Br -2.2 1.9 1.4
H -2.8 -0.9 3.7
H -2.1 -2.6 3.1
H 1.9 0.9 -1.3
H 2.5 -1.5 -2.1
H 1.6 -0.6 -3.3
H 0.8 -1.8 -2.4
H 0.1 0.9 -1.4
H 0.6 2.5 -0.9
H -1.2 2.6 -1.2

20
product, 13 kJ/mol relative to the reactant
C -0.9 -1.9 3.2
C -0.4 -0.8 2.6
N 0.0 0.2 2.2
C 0.0 0.5 0.8
C 0.7 -0.2 -0.1
F 1.3 -1.3 0.4
C 0.9 -0.0 -1.6
C 0.3 -1.2 -2.3
C -0.6 1.8 0.4
C -0.1 2.9 -0.1
Br -2.5 1.8 0.7
H -1.9 -2.0 3.5
H -0.2 -2.8 3.3
H 1.9 0.1 -1.8
H 0.8 -2.2 -2.0
H 0.5 -1.1 -3.4
H -0.7 -1.3 -2.2
H 0.4 0.9 -1.9
H 1.0 2.9 -0.3
H -0.6 3.7 -0.4

Changing bonds at start, saddle and product (Å; atoms numbered as listed): C10–H18 1.09, 1.42, 2.69; C7–H18 2.68, 1.40, 1.09


CC(=C=C(C)N(C)C=O)CS → C=NC=O.CC#CC(C)CS

24
reactant, positions in Å
C -2.6 0.8 0.8
C -1.2 0.2 1.0
C -0.5 -0.3 0.1
C 0.2 -0.9 -0.9
C 0.1 -2.3 -1.2
N 1.2 -0.1 -1.5
C 1.5 1.2 -1.0
C 1.8 -0.5 -2.8
O 1.5 -1.4 -3.4
C -0.7 0.3 2.4
S -0.0 1.9 2.7
H -2.8 0.8 -0.2
H -2.6 1.9 1.2
H -3.3 0.3 1.4
H -0.5 -2.8 -0.4
H -0.3 -2.5 -2.2
H 1.1 -2.8 -1.2
H 1.8 1.1 0.1
H 2.4 1.6 -1.5
H 0.7 1.9 -1.0
H 2.5 0.3 -3.1
H -1.5 0.1 3.2
H 0.1 -0.5 2.6
H 0.1 1.8 4.1

24
transition state, 259 kJ/mol above the reactant
C -2.1 1.2 0.2
C -0.8 0.5 0.7
C -0.7 -0.9 0.3
C 0.1 -1.5 -0.4
C 0.5 -2.9 -0.8
N 1.2 -0.4 -1.3
C 1.6 0.7 -0.7
C 0.8 -0.2 -2.7
O 0.0 -1.0 -3.2
C -0.5 0.7 2.2
S -0.0 2.4 2.5
H -2.3 1.1 -0.8
H -2.0 2.3 0.4
H -2.9 0.8 0.8
H -0.1 -3.6 -0.3
H 0.3 -3.1 -1.9
H 1.6 -3.1 -0.7
H 2.1 0.7 0.2
H 1.5 1.7 -1.2
H 0.1 1.0 0.1
H 1.3 0.6 -3.2
H -1.4 0.4 2.8
H 0.3 0.0 2.4
H 0.3 2.3 3.8

24
product, 117 kJ/mol relative to the reactant
C -2.3 1.5 0.1
C -0.9 1.0 0.4
C -0.7 -0.4 0.0
C -0.6 -1.5 -0.3
C -0.4 -2.9 -0.7
N 2.7 -1.0 -1.4
C 2.7 -0.1 -0.6
C 1.7 -0.9 -2.4
O 1.4 -1.7 -3.2
C -0.6 1.1 1.9
S -0.6 2.9 2.4
H -2.5 1.4 -1.0
H -2.4 2.6 0.4
H -3.1 0.9 0.7
H -0.9 -3.6 -0.1
H -0.7 -3.0 -1.8
H 0.7 -3.1 -0.7
H 3.4 -0.1 0.3
H 2.1 0.8 -0.7
H -0.2 1.7 -0.1
H 1.3 0.2 -2.5
H -1.3 0.6 2.5
H 0.4 0.7 2.1
H -0.0 2.7 3.6

Changing bonds at start, saddle and product (Å; atoms numbered as listed): C4–N6 1.42, 1.79, 3.45; C7–H20 1.09, 1.69, 3.43; C2–H20 3.23, 1.18, 1.09


CON(C[SiH2]O)C(F)CN → CO.NCC(F)/N=C/[SiH2]O (loss of methanol)

23
reactant, positions in Å
C -2.1 -1.2 0.9
O -0.7 -1.4 0.7
N -0.3 -0.2 0.0
C 0.8 0.4 0.8
Si 0.2 1.0 2.5
O 1.5 1.7 3.3
C 0.1 -0.6 -1.3
F 1.3 -1.4 -1.3
C 0.4 0.6 -2.2
N 0.7 0.3 -3.6
H -2.4 -0.3 1.4
H -2.4 -2.1 1.4
H -2.6 -1.2 -0.1
H 1.3 1.2 0.3
H 1.7 -0.4 0.9
H -0.8 2.0 2.3
H -0.3 -0.1 3.3
H 1.9 1.2 4.0
H -0.7 -1.2 -1.7
H 1.2 1.2 -1.8
H -0.5 1.3 -2.2
H -0.0 -0.2 -4.0
H 1.5 -0.4 -3.6

23
transition state, 228 kJ/mol above the reactant
C -1.4 -2.2 1.4
O -0.2 -1.9 0.7
N -0.3 -0.1 -0.0
C 0.8 0.3 0.8
Si 0.3 1.5 2.1
O 1.6 1.8 3.1
C 0.0 -0.3 -1.4
F 1.3 -0.8 -1.6
C -0.2 1.0 -2.2
N 0.1 0.9 -3.6
H -1.8 -1.4 2.0
H -1.2 -3.1 2.0
H -2.1 -2.5 0.6
H 1.8 0.3 0.3
H 0.6 -0.9 1.3
H 0.1 2.9 1.5
H -0.9 1.0 2.8
H 2.0 1.0 3.6
H -0.7 -1.1 -1.8
H 0.5 1.7 -1.7
H -1.2 1.3 -2.0
H -0.6 0.3 -4.0
H 1.0 0.5 -3.8

23
product, -130 kJ/mol relative to the reactant
C -2.1 -1.1 1.4
O -0.8 -1.4 1.7
N 0.9 0.1 -0.0
C 1.3 1.2 0.5
Si 1.0 1.6 2.3
O 0.8 0.2 3.2
C 1.0 -0.1 -1.4
F 1.7 0.9 -2.1
C -0.3 -0.2 -2.1
N -0.3 -0.5 -3.5
H -2.2 -0.0 1.2
H -2.7 -1.3 2.3
H -2.5 -1.7 0.6
H 1.8 1.9 -0.1
H -0.2 -1.1 1.0
H 2.2 2.2 2.8
H -0.1 2.5 2.4
H 0.2 -0.4 2.9
H 1.6 -1.0 -1.6
H -0.9 0.7 -1.9
H -0.9 -1.0 -1.6
H 0.1 -1.4 -3.7
H 0.3 0.2 -4.0

Changing bonds at start, saddle and product (Å; atoms numbered as listed): O2–N3 1.44, 1.91, 2.84; C4–H15 1.09, 1.33, 2.76; O2–H15 2.57, 1.34, 0.98